Loss of formaldehyde, calculated (gas phase, electronic energies; products apart; closed-shell steps only)

(reaction energy, barrier; kcal/mol)
- NC=C=C(O)SCO → C=O.N/C=C\C(O)=S: -22.7 ± 0.6, 17.4 ± 0.6
- CNSN(/C=C/P)CO → C=O.CNS/N=C/CP: 17.7 ± 0.6, 39.2 ± 0.6
- CC#CC(C)(CO)C(C)C → C=O.CC=C=C(C)C(C)C: 20.3 ± 0.4, 47.6 ± 0.4
- COC1C(C)=C1C(C)C → C=O.CC(C)C1=CC1C: 17.6 ± 0.4, 47.8 ± 0.4
- NC(=S)/C(=C\O)CO → C=O.NC(S)=C=CO: 64.7 ± 0.6, 69.5 ± 0.6
- C/C(CF)=C(\CN)C(N)CO → C=O.CC(CF)=C(CN)CN: 21.3 ± 0.8, 94.3 ± 0.8